Calculated relative energies of isomers, kcal/mol (gas phase, electronic energies; best shapes found; ±0.6 kcal/mol)

C=C(O)C(=S)OC < COC(=S)C1CO1 < C=C([O-])C(=[SH+])OC < CO/C(S)=C1\CO1
0.0, 21.9, 44.5, 50.1

---

CCOC[C@]1(N)S[C@H]1C < C=CC(N)(S)COCC < C=CC([NH3+])([S-])COCC < C=[C-]C([NH3+])(S)COCC
0.0, 6.5, 24.2, 79.3

---

C=C(S)/C(=C/N)SSC < C=C1SC1(CN)SSC < C#CC(S)(CN)SSC
0.0, 13.1, 27.3

---

C=C(CO)SC < CSCC1CO1 < CSC1COC1
0.0, 12.0, 13.2

---

COCc1cc(CC#N)n[nH]1 < COCc1cc(CC#N)[nH]n1 < COCC1=CC(CC#N)N=N1 < COCC1=NN2C(=N)CC2=C1 < COCc1cc(C2C=N2)[nH]n1 < C=C(CC#N)NN=C=COC
0.0, 1.9, 28.7, 34.7, 43.0, 62.3

---

CC1=CSC(C)C1 < C/C=C/C(C)C=S < C[C@H]1[C@@H]2S[C@@H](C)[C@H]12 < C=C[C@H]1[C@H](C)[C@H]1S < C=C[C@H]1[C@H](C)[C@@H]1S
0.0, 21.4, 28.4, 29.0, 29.4